Isomers, calculated energies in kJ/mol (gas phase, no zero-point energy; best shapes found; machine-learned potential)

isomer,energy
CC(C)=N/C(F)=C/O,0
CC1(C)N=C(F)C1O,14 ± 2
C=C(C)N/C(F)=C/O,24 ± 2

isomer,energy
CC1(CCS)CC(=O)NC1=O,0
C[C@]1(CCS)C(=O)[C@H]1C(N)=O,208 ± 3
C[C@]1(CCS)C(=O)[C@H]1C(=N)O,261 ± 3

isomer,energy
CC(=O)[Si@H](C)[C@@](C)(O)Cl,0
CC(=O)[Si@@H](C)[C@@](C)(O)Cl,12 ± 3
C=C(O)[Si@H](C)[C@@](C)(O)Cl,29 ± 3

isomer,energy
C#CC(=O)C(C)CC,0
C=C1OC1(C)C1CC1,74 ± 1
C#CC(C)(O)C1CC1,77 ± 1
CC1(C2CC2)C=C1O,149 ± 1

isomer,energy
C=C(OC)C(S)CCC,0
CO[C@@H](C)[C@@H](C)CC=S,13 ± 3
COC(C)(C=S)C(C)C,13 ± 3
CO[C@@]1(C)[C@@H](C)C[C@H]1S,17 ± 3

isomer,energy
C=C1S[C@@]2(CC)[C@@H](C)[C@@H]12,0
C=C=CC(C)C(=S)CC,19 ± 3
C=C=CC(C)/C(S)=C/C,27 ± 3
C#C[C@H]1[C@@H](C)[C@]1(S)CC,60 ± 3

isomer,energy
C[C@H]1CP2S[C@@H]12,0
C[C@H]1CP2S[C@H]12,2 ± 2
CC1CP=C1S,68 ± 2
CC1CPC1=S,76 ± 2
CC1=C(S)PC1,77 ± 2
C=CCPC=S,107 ± 2

isomer,energy
C=CNC(N)=O,0
NC1=NCCO1,38 ± 2
N=C1NCCO1,48 ± 2
N#CNCCO,103 ± 2
N=C=NCCO,121 ± 2
C/C=[NH+]\C(=N)[O-],123 ± 2
C=NC(=N)OC,134 ± 2
N#COCCN,146 ± 2
N=C1[NH2+]C[CH-]O1,375 ± 2

isomer,energy
[C-]1=CC2=NC=CCC2=[O+]1,0
[C-]#[N+]/C=C\C=C\OC#C,29 ± 9
C#COC1=C=NC=CC1,142 ± 9
C#COC#C/N=C\C=C,174 ± 9

isomer,energy
BC=C=NP(C)C(C)(C)C=C,0
BC=C=NP(C=C)C(C)(C)C,3 ± 3
BC(C#N)C/C=P/C(C)(C)C,14 ± 3